Computed reactions, easiest found (gas phase, electronic energies; relative to separate molecules; products apart, ions in contact; closed-shell steps only)

product, reaction energy, barrier (kJ/mol)

C=C(OC)C(C)C(C)=O
C/C=C(\C)OC.C=C=O	123 ± 2	259 ± 2  (loss of ketene)
C=C(OC)/C(C)=C(\C)O	44 ± 2	299 ± 2  ([1,3] hydrogen shift)
C=C(O)C(C)C(=C)OC	47 ± 2	312 ± 2  ([1,3] hydrogen shift)
C=C=C(C)C(C)=O.CO	123 ± 2	312 ± 2  (loss of methanol)
COC1=C(C)C(C)OC1	38 ± 2	320 ± 8
C=CNP1=CN=NC=1
N=CCn1cpcn1	-90 ± 2	175 ± 2  ([3,4] sigmatropic shift)
C/C=N/p1cnnc1	6 ± 2	275 ± 2  ([1,3] hydrogen shift)
C=C=N.c1n[nH]cp1	17 ± 2	290 ± 2
CC(C)(N)[SiH]1CC1
CC[SiH]1NC1(C)C	-56 ± 2	227 ± 2
C=C[SiH2]C(C)(C)N	-34 ± 2	263 ± 2
C=[Si](C)C(C)(C)N	-5 ± 2	280 ± 9
C.CC(=N)[SiH]1CC1	61 ± 2	323 ± 9  (loss of methane)
CC[C@H](C)[C@](Cl)(CC)NC
CC/C(=[NH+]/C)C(C)CC.[Cl-]	12 ± 3	60 ± 3  (dissociation)
C=CNP.C[C-]1C2O[S+]12
C=C1SO[C@H]1[C@@H](C)NP	-84 ± 3	161 ± 3
C=CCC(=S)CN
C[C@H]1C[C@@]1([S-])C=[NH2+]	61 ± 2	210 ± 9
C=CC/C(S)=C\N	-12 ± 2	233 ± 2  ([1,3] hydrogen shift)
CC1CC(=S)CN1	-64 ± 2	234 ± 2
C=C/C=C(\S)CN	-8 ± 2	247 ± 2  ([1,3] hydrogen shift)
C#C.C=C(S)CN	167 ± 2	269 ± 2  (loss of acetylene)
C=CCC1(S)CN1	46 ± 2	286 ± 9
B/C(Br)=C/C1=NC(C)C1=C
B/C(Br)=C/C(=C=C)/N=C/C	32 ± 3	156 ± 3  (ring opening)
C=C1C([C@H]2B[C@@H]2Br)=N[C@H]1C	55 ± 3	190 ± 3
B/C(Br)=C/C1=C(C)C(C)=N1	89 ± 3	356 ± 3  ([1,5] hydrogen shift)
CCCC/C(N)=C\F
CCCCC(=N)CF	-19 ± 2	257 ± 2  ([1,3] hydrogen shift)
CCCC/C([NH3+])=[C-]\F	273 ± 2	287 ± 3  ([1,3] hydrogen shift)
CCC/C=C(/[NH3+])[CH-]F	263 ± 2	326 ± 2  ([1,3] hydrogen shift)
CC1C=C(N)CC1.F	-38 ± 2	381 ± 3  (loss of hydrogen fluoride)